Computed reactions, easiest found (gas phase, no zero-point energy; products apart; from a machine-learned potential)

**CCO/C=C(/C)O**
1. C=C.CC(O)C=O; ΔE = 0.57 ± 0.01 eV, activation energy 2.06 ± 0.01 eV
2. C/C(O)=C/O.C=C; ΔE = 0.80 ± 0.01 eV, activation energy 3.15 ± 0.01 eV
3. C.CCOC=C=O; ΔE = 1.24 ± 0.01 eV, activation energy 4.29 ± 0.01 eV
**SCN1CCCC=C1Cl**
1. [S-]C[NH+]1CCCC=C1Cl; ΔE = 1.21 ± 0.03 eV, activation energy 1.56 ± 0.03 eV
2. [S-]C[N+]1=C(Cl)CCCC1; ΔE = 0.86 ± 0.03 eV, activation energy 1.63 ± 0.03 eV
3. C=CCC/C(Cl)=N/CS; ΔE = 0.44 ± 0.03 eV, activation energy 3.43 ± 0.03 eV
**C=NCC/C=N/C**
1. C=CN(C)CN=C; ΔE = 0.28 ± 0.02 eV, activation energy 1.67 ± 0.02 eV
2. CN1C=CCNC1; ΔE = -0.43 ± 0.02 eV, activation energy 2.26 ± 0.02 eV
3. CN1CCC=NC1; ΔE = -0.54 ± 0.02 eV, activation energy 2.48 ± 0.02 eV
4. C=N[C@@H]1C[C@H]1NC; ΔE = 0.54 ± 0.02 eV, activation energy 2.84 ± 0.09 eV
5. C=NC/C=C/NC; ΔE = 0.18 ± 0.02 eV, activation energy 2.95 ± 0.02 eV